Isomers, calculated energies in kcal/mol (electronic energies, gas phase; best shapes found)

CC1=NO/C1=C\N < C/C(=C/C=N)N=O < C/C(=C\C=N)N=O < C/C(C#CN)=[NH+]\[O-] < CC(=C=CN)N=O < CC(=C=C[NH-])[NH+]=O
0.0, 1.6 ± 0.5, 1.8 ± 0.5, 14.0 ± 0.5, 19.4 ± 0.5, 49.7 ± 2.1